[R]NC(=O)NC(=O)OC ([1,3] hydrogen shift): calculated barriers for 5 substituents R (gas phase, no zero-point energy; lowest routes found; ±0.8 kcal/mol)

R = aminomethyl: COC(=O)NC(=O)NCN → COC(=O)/N=C(/O)NCN

barrier, kcal/mol
COC(=O)NC(=O)NP(C)C → COC(=O)/N=C(/O)NP(C)C: 42.8
COC(=O)NC(N)=O → COC(=O)/N=C(\N)O: 43.0
COC(=O)NC(=O)NCC(C)=O → COC(=O)/N=C(/O)NCC(C)=O: 43.4
COC(=O)NC(=O)NCC#N → COC(=O)/N=C(/O)NCC#N: 44.7
COC(=O)NC(=O)NCN → COC(=O)/N=C(/O)NCN: 45.1